Lowest calculated barriers found (gas phase, no zero-point energy; reactants and products apart; closed-shell steps only; machine-learned potential)

Reactions of C=CC1CC1.CN

| product | barrier (kcal/mol) | reaction energy (kcal/mol) | kind |
|---|---|---|---|
| CNCCC1CC1 | 52.2 ± 0.5 | -17.6 ± 0.5 | addition |
| CNC(C)C1CC1 | 57.2 ± 0.5 | -18.4 ± 0.5 | addition |
| CCC(N)C1CC1 | 83.5 ± 0.6 | -26.6 ± 0.5 |  |

* * *

Reactions of C=C/C=C/OC.C=CC#CC

| product | barrier (kcal/mol) | reaction energy (kcal/mol) | kind |
|---|---|---|---|
| C=CC1=C(C)CC=CC1OC | 26.0 ± 0.4 | -50.6 ± 0.4 | [4+2] cycloaddition |
| CC#C[C@@H]1CC[C@H]1/C=C/OC | 35.4 ± 2.0 | -17.6 ± 0.4 | [2+2] cycloaddition |

* * *

Reactions of C=C1O[C@@]1(C)[C@@H](C)C(C)=O

| product | barrier (kcal/mol) | reaction energy (kcal/mol) | kind |
|---|---|---|---|
| C=C(O)/C(C)=C(\C)C(C)=O | 50.5 ± 0.4 | -16.2 ± 0.4 |  |

* * *

Reactions of C=Cc1ccncc1.[SiH4]

| product | barrier (kcal/mol) | reaction energy (kcal/mol) | kind |
|---|---|---|---|
| C/C=C1/C=CN=CC1[SiH3] | 40.3 ± 0.6 | -3.3 ± 0.6 | addition |
| C=CC1=CCN=CC1[SiH3] | 42.0 ± 0.6 | +0.1 ± 0.6 | addition |
| [SiH3]C/C=C1/C=CN=CC1 | 43.2 ± 0.7 | -1.7 ± 0.6 | addition |
| C=CC1=CC([SiH3])N=CC1 | 43.3 ± 0.7 | +0.5 ± 0.6 | addition |
| C=CC1C=CN([SiH3])C=C1 | 53.7 ± 0.6 | -8.5 ± 0.6 | addition |
| C=CC1([SiH3])C=CNC=C1 | 59.4 ± 0.7 | +5.2 ± 0.6 | addition |

* * *

Reactions of NCC([SiH3])CS

| product | barrier (kcal/mol) | reaction energy (kcal/mol) | kind |
|---|---|---|---|
| C=CCS.N[SiH3] | 47.8 ± 0.4 | +1.9 ± 0.4 |  |
| SCC1CN[SiH2]1.[H][H] | 63.0 ± 0.4 | +15.4 ± 0.4 | loss of hydrogen |
| C=C([SiH3])CN.S | 69.6 ± 0.4 | +18.2 ± 0.4 | loss of hydrogen sulfide |
| NCCCS[SiH3] | 76.2 ± 0.4 | -16.2 ± 0.4 |  |
| C=S.NCC[SiH3] | 79.8 ± 0.4 | +25.6 ± 0.4 |  |

* * *

Reactions of NCC(CCO)C(F)F

| product | barrier (kcal/mol) | reaction energy (kcal/mol) | kind |
|---|---|---|---|
| C=C(CCO)C(F)F.N | 64.8 ± 0.6 | +17.5 ± 0.6 | loss of ammonia |
| F.NC/C(=C/F)CCO | 70.5 ± 0.7 | +23.6 ± 0.6 | loss of hydrogen fluoride |
| F.NC/C(=C\F)CCO | 73.2 ± 0.7 | +23.8 ± 0.6 | loss of hydrogen fluoride |
| C=CC(CN)C(F)F.O | 73.9 ± 0.6 | +15.0 ± 0.6 | loss of water |
| C=O.CC(CN)C(F)F | 97.0 ± 0.6 | +20.6 ± 0.6 | loss of formaldehyde |
| C=N.OCCCC(F)F | 107.8 ± 0.7 | +24.1 ± 0.6 |  |

* * *

Reactions of CSC(CN)Cc1ccc(Cl)cc1

| product | barrier (kcal/mol) | reaction energy (kcal/mol) | kind |
|---|---|---|---|
| CS[C@@H]1CN[C@H]2C=C(Cl)C=C[C@@H]2C1 | 78.5 ± 0.9 | +20.6 ± 0.9 |  |
| C=N.CSCCc1ccc(Cl)cc1 | 103.7 ± 0.9 | +24.5 ± 0.9 |  |

* * *

Reactions of C=CCF.[SiH4]

| product | barrier (kcal/mol) | reaction energy (kcal/mol) | kind |
|---|---|---|---|
| FCCC[SiH3] | 51.2 ± 0.4 | -32.0 ± 0.3 | addition |
| CC([SiH3])CF | 51.8 ± 0.4 | -31.4 ± 0.3 | addition |
| C=CC.F[SiH3] | 58.3 ± 0.4 | -51.9 ± 0.3 |  |
| C=CC(F)[SiH3].[H][H] | 79.9 ± 0.4 | +9.2 ± 0.4 |  |